Calculated reactions (gas phase, no zero-point energy; products apart; from a machine-learned potential, ±3 kJ/mol)

Clc1ccc(CC(=[O:1])[NH2:2])cc1 → Clc1ccc(CC([OH:1])=[NH:2])cc1 ([1,3] hydrogen shift): broken N2–H3; formed O1–H3; Ea = 192 kJ/mol, ΔE = 46 kJ/mol

O=[C:2]([CH2:1]c1ccc(Cl)c[cH:4]1)[NH2:3] → ClC1=C[CH2:4]C(=[CH2:1])C=C1.O=[C:2]=[NH:3] (loss of isocyanic acid): broken C1–C2, N3–H5; formed C4–H5; Ea = 312 kJ/mol, ΔE = 199 kJ/mol

O=[C:2]([CH2:1]c1ccc(Cl)cc1)[NH2:3] → Clc1ccc([CH3:1])cc1.O=[C:2]=[NH:3] (loss of isocyanic acid): broken C1–C2, N3–H4; formed C1–H4; Ea = 360 kJ/mol, ΔE = 66 kJ/mol

O=C(C[c:2]1ccc(Cl)c[cH:3]1)[NH2:1] → O=C1C[C@@H:2]2C=CC(Cl)=C[C@H:3]2[NH:1]1 (rearrangement): broken N1–H4; formed N1–C3, C2–H4; Ea = 387 kJ/mol, ΔE = 117 kJ/mol

O=C(Cc1ccc(Cl)[cH:3][cH:2]1)[NH2:1] → O=C1CC2=CC=C(Cl)[CH2:3][CH:2]2[NH:1]1 (rearrangement): broken N1–H4; formed N1–C2, C3–H4; Ea = 394 kJ/mol, ΔE = 84 kJ/mol